Calculated reactions, lowest barriers found (electronic energies, gas phase; relative to separate molecules; products apart, ions in contact; closed-shell steps only)

From CN1C2CN1C2
1. C=CC/N=N/C; reaction energy -48.7 ± 0.4 kcal/mol, barrier 24.3 ± 2.1 kcal/mol

From O=C=C(Cl)[C@]12C[C@H]1O2
1. C=C(C=O)C(Cl)=C=O; reaction energy -61.6 ± 0.6 kcal/mol, barrier 13.3 ± 0.6 kcal/mol
2. O=CCC1=C(Cl)C1=O; reaction energy -38.4 ± 0.6 kcal/mol, barrier 13.6 ± 0.6 kcal/mol
3. C=CC(=O)C(Cl)=C=O; reaction energy -61.8 ± 0.6 kcal/mol, barrier 20.2 ± 0.6 kcal/mol

From CC(=N)CPN.CC1NPC1=O
1. CC(=N)CPN[C@]1(O)PN[C@H]1C; reaction energy -7.8 ± 0.8 kcal/mol, barrier 33.5 ± 0.8 kcal/mol
2. CC(=N)C[P-]N.CC(C=O)[NH+]=P; reaction energy 17.2 ± 2.2 kcal/mol, barrier 33.7 ± 2.2 kcal/mol

From CC1(C)C=CC2=NCOC21
1. C=N[C]/C=C\C(C)(C)C=O; reaction energy 46.9 ± 0.7 kcal/mol, barrier 52.8 ± 0.7 kcal/mol
2. C=NC1C=CC(C)(C)C1=O; reaction energy 2.0 ± 0.7 kcal/mol, barrier 54.1 ± 0.7 kcal/mol
3. C=C(C)/C=C\C1=COCN1; reaction energy 23.3 ± 0.7 kcal/mol, barrier 65.7 ± 0.7 kcal/mol
4. CC1(C)C=C[C-]2[NH+]=COC21; reaction energy 40.2 ± 0.7 kcal/mol, barrier 76.5 ± 0.7 kcal/mol
5. CC1(C)CC=C2N=COC21; reaction energy -5.0 ± 0.7 kcal/mol, barrier 79.3 ± 0.7 kcal/mol

From C=C(CBr)/N=C/C
1. CC1CC(CBr)=N1; reaction energy 4.8 ± 0.5 kcal/mol, barrier 39.0 ± 0.5 kcal/mol
2. C=C/N=C(\C)CBr; reaction energy 1.0 ± 0.5 kcal/mol, barrier 67.1 ± 0.5 kcal/mol
3. C=CNC(=C)CBr; reaction energy 3.2 ± 0.5 kcal/mol, barrier 69.7 ± 0.5 kcal/mol

From CN1OC[C@]2(C)O[C@H]12
1. C=N[C@H]1O[C@@]1(C)CO; reaction energy -25.5 ± 0.6 kcal/mol, barrier 53.8 ± 2.1 kcal/mol
2. C=C1CON(C)C1O; reaction energy -7.8 ± 0.6 kcal/mol, barrier 60.5 ± 0.6 kcal/mol
3. CC1CON(C)C1=O; reaction energy -34.3 ± 0.6 kcal/mol, barrier 67.4 ± 2.1 kcal/mol

From C=C(C=O)C(C)(C)C
1. CC(C)(C)C1=COC1; reaction energy 27.1 ± 0.3 kcal/mol, barrier 56.0 ± 0.3 kcal/mol
2. CC(C)(C)C1=CC1O; reaction energy 38.0 ± 0.3 kcal/mol, barrier 76.2 ± 0.3 kcal/mol
3. C=C(C)C.C=C=CO; reaction energy 49.6 ± 0.4 kcal/mol, barrier 77.9 ± 0.3 kcal/mol
4. CC1(C)CC1(C)C=O; reaction energy 6.1 ± 0.3 kcal/mol, barrier 78.7 ± 2.0 kcal/mol

From O=C1C2N=NSN12
1. N#N.O=C=CN=S; reaction energy -42.0 ± 0.5 kcal/mol, barrier 8.4 ± 0.5 kcal/mol
2. O=C=N/C=N\N=S; reaction energy -19.6 ± 0.5 kcal/mol, barrier 27.3 ± 0.6 kcal/mol

From C#CCNOC(=O)SC
1. C#CC=N.CSC(=O)O; reaction energy -24.2 ± 0.6 kcal/mol, barrier 41.1 ± 0.6 kcal/mol
2. CS/C=C1/CNOC1=O; reaction energy -28.2 ± 0.6 kcal/mol, barrier 62.9 ± 0.6 kcal/mol
3. C#CNCOC(=O)SC; reaction energy -32.1 ± 0.6 kcal/mol, barrier 63.1 ± 0.7 kcal/mol
4. CSC1(O)C=C=CNO1; reaction energy 34.2 ± 0.7 kcal/mol, barrier 73.5 ± 0.7 kcal/mol

From C/C=C1\CC=NN1C=O
1. C/C=C1\C=CN2C(O)N12; reaction energy 35.2 ± 0.6 kcal/mol, barrier 66.1 ± 0.6 kcal/mol
2. CC#CC/C=N\N=C\O; reaction energy 39.8 ± 0.6 kcal/mol, barrier 71.3 ± 0.6 kcal/mol
3. C/C=C1\C=CN=N1.C=O; reaction energy 39.8 ± 0.6 kcal/mol, barrier 83.9 ± 0.6 kcal/mol

From C=NC1(F)CN(C)CCC1=S
1. CN1CC=C2SCNC2(F)C1; reaction energy -15.5 ± 0.8 kcal/mol, barrier 48.6 ± 0.8 kcal/mol
2. C=NC1(F)C[NH+](C)CC=C1[S-]; reaction energy 24.9 ± 0.8 kcal/mol, barrier 51.9 ± 0.8 kcal/mol
3. C=NC1(F)CN(C)CC=C1S; reaction energy 0.0 ± 0.8 kcal/mol, barrier 61.8 ± 0.8 kcal/mol
4. C=NCC(F)(N=C)C(=S)CC; reaction energy 12.0 ± 0.8 kcal/mol, barrier 124.4 ± 0.8 kcal/mol

From C/C=C(/O)CS.NSC1(O)CC1
1. C/C=C(/O)CS.CCC(=O)SN; reaction energy -29.0 ± 0.8 kcal/mol, barrier 29.8 ± 0.8 kcal/mol
2. CCC(O)(CS)NSC1(O)CC1; reaction energy -22.8 ± 0.8 kcal/mol, barrier 51.3 ± 0.8 kcal/mol